Computed reactant, transition state and product (electronic energies, gas phase; machine-learned potential, ±0.02 eV)

CN(O)SS → CN=S=S.O (loss of water)

Reactant (Å):
C -0.53 -1.34 -0.63
N 0.22 -0.26 0.01
O -0.30 -0.18 1.36
S -0.13 1.22 -0.82
S 1.45 2.36 -0.28
H -1.61 -1.17 -0.59
H -0.21 -1.41 -1.66
H -0.30 -2.26 -0.11
H 0.51 -0.06 1.87
H 0.91 2.93 0.80

Transition state (Å), 1.34 eV above it:
C -0.60 -1.22 -0.48
N 0.39 -0.15 -0.35
O 0.04 0.50 1.32
S 0.02 1.15 -1.29
S 1.22 2.46 -0.33
H -1.63 -0.86 -0.47
H -0.39 -1.73 -1.42
H -0.44 -1.92 0.34
H 0.76 0.04 1.77
H 0.65 1.57 0.85

Product (Å), at -1.11 eV:
C -0.74 -1.29 -0.88
N -0.02 -0.11 -0.41
O 0.95 0.55 2.40
S -0.20 1.14 -1.31
S 0.75 2.67 -0.70
H -1.33 -1.12 -1.78
H -0.01 -2.08 -1.07
H -1.39 -1.63 -0.07
H 0.74 0.25 1.50
H 1.26 1.45 2.27

Changing bonds at start, saddle and product (Å; atoms numbered as listed): N2–O3 1.44, 1.83, 3.04; S5–H10 1.34, 1.59, 3.25; O3–H10 3.39, 1.32, 0.96


CC(Br)COC#CCl → C=C(C)Br.O=C=CCl

Reactant (Å):
C -1.32 1.21 1.02
C -0.63 0.48 -0.11
Br -1.15 1.25 -1.82
C 0.87 0.55 0.04
O 1.58 -0.16 -0.99
C 1.36 -1.45 -0.98
C 1.16 -2.63 -0.99
Cl 0.92 -4.26 -1.04
H -1.06 0.74 1.98
H -1.01 2.25 1.05
H -2.40 1.17 0.90
H -0.94 -0.56 -0.16
H 1.23 1.58 -0.04
H 1.16 0.14 1.01

Transition state (Å), 1.56 eV above it:
C -1.42 0.63 0.77
C -0.04 0.68 0.16
Br 0.23 2.24 -0.96
C 1.08 0.32 0.94
O 1.90 -1.32 0.11
C 1.20 -1.60 -0.85
C 0.19 -1.44 -1.60
Cl -0.65 -1.77 -2.99
H -1.59 1.47 1.43
H -2.18 0.64 -0.01
H -1.53 -0.30 1.34
H -0.07 -0.22 -0.71
H 0.91 -0.23 1.85
H 2.02 0.83 0.83

Product (Å), at -0.87 eV:
C -1.32 0.57 0.97
C 0.03 1.13 0.66
Br 0.01 2.49 -0.68
C 1.19 0.78 1.20
O 1.38 -2.40 -0.10
C 0.82 -1.82 -0.93
C 0.18 -1.17 -1.88
Cl -0.84 -2.05 -2.97
H -1.99 1.35 1.32
H -1.76 0.13 0.08
H -1.23 -0.20 1.73
H 0.27 -0.10 -1.98
H 1.19 0.00 1.96
H 2.12 1.23 0.92

Bond lengths, start to saddle to product (Å; atoms in order): C2–H12 1.09, 1.25, 2.92; C4–O5 1.44, 2.01, 3.44; C7–H12 3.07, 1.53, 1.08


C=CC1CN(C)C1(C)C → C=C(C)N(C)C/C=C\C

Reactant (Å):
C -2.19 1.49 1.50
C -0.86 1.46 1.51
C 0.03 1.18 0.34
C -0.63 0.94 -1.02
N -0.49 -0.51 -0.82
C -0.20 -1.33 -1.97
C 0.55 -0.29 0.22
C 0.39 -1.22 1.41
C 1.99 -0.31 -0.30
H -2.74 1.70 2.40
H -2.77 1.32 0.60
H -0.35 1.64 2.45
H 0.84 1.91 0.33
H -0.01 1.32 -1.85
H -1.65 1.28 -1.17
H 0.02 -2.35 -1.65
H -1.08 -1.36 -2.61
H 0.65 -0.96 -2.57
H 0.60 -2.24 1.10
H 1.09 -0.96 2.21
H -0.63 -1.17 1.79
H 2.11 0.34 -1.16
H 2.66 0.03 0.49
H 2.28 -1.32 -0.58

Transition state (Å), 2.10 eV above it:
C -1.75 0.78 1.76
C -0.75 1.68 1.37
C -0.06 1.56 0.17
C -0.61 0.96 -1.11
N -0.41 -0.47 -0.92
C -0.04 -1.22 -2.10
C 0.53 -0.51 0.19
C 0.04 -1.21 1.30
C 2.00 -0.34 -0.07
H -2.21 0.90 2.73
H -2.38 0.33 1.00
H -0.28 2.27 2.14
H 0.81 2.18 0.06
H -0.04 1.35 -1.96
H -1.67 1.20 -1.28
H 0.11 -2.26 -1.84
H -0.86 -1.16 -2.83
H 0.87 -0.83 -2.59
H -0.71 -1.96 1.10
H 0.73 -1.44 2.11
H -0.86 -0.32 1.82
H 2.21 0.44 -0.80
H 2.51 -0.08 0.86
H 2.44 -1.27 -0.43

Product (Å), at 0.09 eV:
C -2.29 1.01 1.34
C -1.06 1.85 1.22
C -0.17 1.79 0.23
C -0.26 0.85 -0.94
N -0.18 -0.55 -0.55
C -0.29 -1.41 -1.72
C 0.98 -0.87 0.24
C 0.83 -1.65 1.31
C 2.31 -0.36 -0.22
H -3.17 1.63 1.53
H -2.46 0.41 0.45
H -0.88 2.56 2.02
H 0.68 2.46 0.27
H 0.52 1.11 -1.68
H -1.22 0.98 -1.45
H -0.26 -2.45 -1.41
H -1.25 -1.22 -2.21
H 0.51 -1.24 -2.46
H -0.16 -1.98 1.60
H 1.68 -1.96 1.90
H -2.20 0.32 2.19
H 2.36 0.73 -0.16
H 3.11 -0.77 0.41
H 2.51 -0.64 -1.25

Changing bonds at start, saddle and product (Å; atoms numbered as listed): C3–C7 1.57, 2.15, 2.91; C8–H21 1.09, 1.36, 3.71; C1–H21 3.11, 1.41, 1.09